Calculated reactions, lowest barriers found (gas phase, no zero-point energy; products apart)

Reactions of C=C/C(Cl)=C(/C)SC
* CSC1(C)CC=C1Cl, Ea = 45.0 ± 0.6 kcal/mol, reaction energy 8.1 ± 0.6 kcal/mol  (ring closure (ring of 4))
* CC/C=C(/Cl)C(C)=S, Ea = 59.3 ± 0.6 kcal/mol, reaction energy -1.7 ± 0.6 kcal/mol  ([1,5] shift of a group)
* C=C(SC)/C(Cl)=C\C, Ea = 67.2 ± 0.6 kcal/mol, reaction energy 2.1 ± 0.6 kcal/mol  ([1,5] hydrogen shift)
* C.C=C=C(Cl)C(C)=S, Ea = 74.3 ± 2.1 kcal/mol, reaction energy 30.5 ± 0.6 kcal/mol  (loss of methane)
* C=C[C@]1(Cl)C[C@@H]1SC, Ea = 76.0 ± 2.1 kcal/mol, reaction energy 11.3 ± 0.6 kcal/mol
* C=C(SC)/C(Cl)=C/C, Ea = 82.6 ± 0.6 kcal/mol, reaction energy -0.4 ± 0.6 kcal/mol  ([1,5] hydrogen shift)

* * *

Reactions of C=C(O)/C(N)=C\S
* C/C(O)=C(\N)C=S, Ea = 37.0 ± 0.5 kcal/mol, reaction energy -10.4 ± 0.5 kcal/mol  ([1,5] hydrogen shift)
* NC1=C(O)CC1S, Ea = 46.6 ± 0.5 kcal/mol, reaction energy 7.9 ± 0.5 kcal/mol  (ring closure (ring of 4))
* C=C=C(N)C=S.O, Ea = 49.9 ± 0.5 kcal/mol, reaction energy 24.6 ± 0.5 kcal/mol  (loss of water)
* C/C(O)=C(\[NH-])C=[SH+], Ea = 52.6 ± 0.5 kcal/mol, reaction energy 36.5 ± 2.1 kcal/mol  ([1,4] hydrogen shift)
* CC(=O)/C(N)=C\S, Ea = 56.7 ± 0.5 kcal/mol, reaction energy -11.2 ± 0.5 kcal/mol  ([1,3] hydrogen shift)
* C=C(O)C(=N)CS, Ea = 62.0 ± 0.5 kcal/mol, reaction energy -0.8 ± 0.5 kcal/mol  ([1,3] hydrogen shift)

* * *

Reactions of C[C@H]1C(=S)[C@]12CS2
* C/C=C1/SC12CS2, Ea = 22.6 ± 0.5 kcal/mol, reaction energy -9.2 ± 0.5 kcal/mol  ([1,3] shift of a group)

* * *

Reactions of C=C(C)C(C(=C)O)C(C)=N
* C=C(C)/C=C(\C)O.CC#N, Ea = 43.9 ± 0.7 kcal/mol, reaction energy 6.0 ± 0.7 kcal/mol
* C=C(C)/C=C(/C)N.C=C=O, Ea = 44.0 ± 0.7 kcal/mol, reaction energy 18.3 ± 0.7 kcal/mol  (loss of ketene)
* C=C(O)C=C(C)C.CC#N, Ea = 45.5 ± 0.7 kcal/mol, reaction energy 5.8 ± 0.7 kcal/mol
* C=C(C)C(C(C)=N)C(C)=O, Ea = 62.1 ± 0.7 kcal/mol, reaction energy -7.7 ± 0.7 kcal/mol  ([1,3] hydrogen shift)
* CC(=N)C1=C(C)CCC1O, Ea = 77.5 ± 0.7 kcal/mol, reaction energy -13.5 ± 0.7 kcal/mol